Easiest reactions found, calculated (gas phase, electronic energies; relative to separate molecules; from a machine-learned potential, ±0.9 kcal/mol)

Reactions of C/C(=C/N)CN.O=C1S[C@@H]2C[C@H]12
→ C[C@]1(CN)C(=O)S[C@@H]2C[C@@H]2[C@H]1N: barrier 42.0 kcal/mol, ΔE -35.2 kcal/mol